Calculated reaction path (electronic energies, gas phase; ±0.6 kcal/mol)

C/C=C(/C)N(S)CN → C=N.CC/C(C)=N/S

20
reactant, positions in Å
C -1.584 1.561 -0.578
C -0.175 1.531 -0.084
C 0.451 0.472 0.442
C 1.869 0.521 0.928
N -0.240 -0.789 0.526
S -0.361 -1.399 2.122
C 0.244 -1.800 -0.443
N 0.021 -1.435 -1.814
H -1.613 1.747 -1.653
H -2.084 0.618 -0.376
H -2.142 2.367 -0.102
H 0.391 2.453 -0.148
H 2.294 1.512 0.786
H 1.917 0.272 1.988
H 2.494 -0.199 0.396
H -1.679 -1.210 2.280
H -0.295 -2.715 -0.217
H 1.313 -1.994 -0.315
H -0.962 -1.248 -1.968
H 0.525 -0.590 -2.047

20
transition state, 40.0 kcal/mol above the reactant
C -1.462 1.436 -0.781
C -0.001 1.219 -0.461
C 0.396 0.418 0.627
C 1.766 0.591 1.218
N -0.385 -0.617 0.940
S 0.176 -1.608 2.228
C -0.030 -1.801 -0.828
N 0.035 -0.969 -1.852
H -1.609 1.651 -1.840
H -2.046 0.556 -0.519
H -1.864 2.279 -0.217
H 0.657 2.054 -0.678
H 2.276 1.444 0.781
H 1.691 0.739 2.296
H 2.373 -0.304 1.060
H -1.015 -2.171 2.452
H -0.909 -2.402 -0.644
H 0.896 -2.132 -0.374
H -0.876 -0.852 -2.283
H 0.316 0.145 -1.402

20
product, 3.9 kcal/mol relative to the reactant
C -1.685 1.567 -0.376
C -0.170 1.502 -0.350
C 0.406 0.564 0.672
C 1.895 0.392 0.677
N -0.399 -0.043 1.462
S 0.297 -1.127 2.585
C -0.145 -2.381 -1.145
N 0.477 -1.547 -1.877
H -2.019 2.244 -1.161
H -2.109 0.583 -0.561
H -2.080 1.918 0.575
H 0.257 2.492 -0.165
H 2.379 1.168 0.089
H 2.283 0.417 1.696
H 2.152 -0.573 0.236
H -0.868 -1.443 3.155
H -0.746 -3.202 -1.536
H -0.083 -2.280 -0.065
H 0.327 -1.762 -2.862
H 0.220 1.182 -1.320

Changing bonds at start, saddle and product (Å; atoms numbered as listed): N5–C7 1.48, 2.16, 3.51; N8–H20 1.01, 1.23, 2.80; C2–H20 2.97, 1.46, 1.09


C=C(C#CC(C)Cl)NC → C=C=C=CC(C)Cl.C=N

19
reactant, positions in Å
C 2.276 1.055 -1.167
C 1.694 0.073 -0.456
C 0.266 0.017 -0.324
C -0.931 -0.043 -0.178
C -2.376 -0.075 -0.024
C -3.060 1.115 -0.673
Cl -2.789 -0.119 1.733
N 2.397 -0.980 0.133
C 1.942 -1.487 1.420
H 3.351 1.107 -1.261
H 1.673 1.788 -1.677
H -2.769 -1.008 -0.421
H -4.135 1.052 -0.528
H -2.838 1.117 -1.739
H -2.694 2.040 -0.236
H 3.390 -0.807 0.114
H 0.925 -1.858 1.323
H 1.958 -0.733 2.212
H 2.581 -2.317 1.707

19
transition state, 52.1 kcal/mol above the reactant
C 2.097 0.477 -2.193
C 1.364 0.207 -1.117
C 0.088 0.346 -0.661
C -0.529 -0.178 0.379
C -1.987 -0.087 0.704
C -2.672 1.125 0.111
Cl -2.181 -0.067 2.501
N 2.394 -0.496 0.147
C 2.009 -1.490 0.894
H 3.133 0.178 -2.238
H 1.650 0.995 -3.028
H -2.491 -1.003 0.399
H -3.730 1.124 0.360
H -2.549 1.111 -0.971
H -2.214 2.033 0.496
H 2.667 0.309 0.704
H 1.696 -2.410 0.419
H 0.076 -0.803 1.076
H 2.042 -1.434 1.976

19
product, 25.1 kcal/mol relative to the reactant
C 1.538 0.913 -1.838
C 0.666 0.394 -0.995
C -0.154 -0.116 -0.176
C -1.027 -0.643 0.665
C -2.446 -0.181 0.779
C -2.812 0.974 -0.123
Cl -2.740 0.280 2.504
N 3.880 -0.509 0.008
C 3.150 -1.408 0.533
H 2.553 0.538 -1.875
H 1.253 1.720 -2.499
H -3.115 -1.025 0.617
H -3.849 1.259 0.036
H -2.678 0.680 -1.164
H -2.173 1.831 0.079
H 3.885 0.325 0.593
H 3.042 -2.359 0.018
H -0.727 -1.450 1.323
H 2.615 -1.290 1.474

Changing bonds at start, saddle and product (Å; atoms numbered as listed): C2–N8 1.40, 1.78, 3.49; C9–H18 1.09, 2.06, 3.96; C4–H18 3.81, 1.12, 1.08